[4+2] cycloaddition, calculated (gas phase, no zero-point energy; relative to separate molecules)

(barrier, reaction energy; kcal/mol)
- C1=CCON=C1.CC(Br)/C=C\O → C[C@H](Br)[C@@H]1[C@H](O)[C@H]2C=CN1OC2: 37.0 ± 0.8, -14.2 ± 0.8
- C=C(P)/C=C/S.N=C1C=CO1 → N=C1O[C@H]2CC(P)=C[C@@H](S)[C@@H]12: 13.6 ± 0.8, -59.2 ± 0.8
- C=C1C(=C)C1N.O=C(Br)SNO → N[C@H]1C2=C1C[C@@](Br)(SNO)OC2: 25.9 ± 0.8, -6.9 ± 0.8
- C/N=N/C(=N)O.ON1C=CC1 → CN1N=C(O)N[C@H]2CN(O)[C@H]21: 26.7 ± 0.8, -45.9 ± 0.8
- CSc1nc(Br)co1.NOC(P)=C=S → CS[C@]12N=C(Br)[C@H](O1)[C@@](P)(ON)C2=S: 23.3 ± 1.0, -21.0 ± 1.0
- C=C/C=C(/C)O.CNC(C)N=S → CN[C@H](C)N1CC=C[C@@](C)(O)S1: 7.7 ± 2.2, -44.8 ± 2.2